Calculated reactions (electronic energies, gas phase; closed-shell steps only)

reaction, barrier (kcal/mol)
O/C=C(/CCO)OCCCO>>OCCCO[C@@H]1CCO[C@H]1O,74.0 ± 0.5
O/C=C(/CCO)OCCCO>>C/C(=C/O)OCCCO.C=O,95.1 ± 0.5
O/C=C(/CCO)OCCCO>>C=O.CCO/C(=C\O)CCO,95.2 ± 0.5
CCC1[BH-]([O+](Cl)C/C=N/N)C1Cl>>CC/C=C\Cl.N/N=C/CBOCl,22.4 ± 2.2
C=CC(C)(N)/C(Cl)=N/C>>C=N[C@@]1(Cl)[C@H](C)[C@@]1(C)N,62.4 ± 0.7
C=CC(C)(N)/C(Cl)=N/C>>C=[C-]C(C)([NH3+])/C(Cl)=N/C,74.0 ± 0.6
CNC(C)(C=O)N(C)OC>>C=NOC.CN/C(C)=C\O,47.5 ± 0.7
CNC(C)(C=O)N(C)OC>>C=NC(C)(C=O)NC.CO,59.7 ± 0.7
CNC(C)(C=O)N(C)OC>>COC=O.[CH2-]/[NH+]=C(\C)NC,81.0 ± 0.7
CNC(C)(C=O)N(C)OC>>C.C/N=C(\C=O)N(C)OC,100.6 ± 0.7
CN[C@@H](C)O[C@H]1NN1C>>C/N=C(/N)OC(C)NC,55.1 ± 2.1
CN[C@@H](C)O[C@H]1NN1C>>C=N[C@H](N)O[C@H](C)NC,64.3 ± 2.1
CN(O)S/C(S)=N/C(O)F>>CN(O)SC(=S)/N=C/O.F,18.6 ± 0.7
CN(O)S/C(S)=N/C(O)F>>CN=O.OC(F)NC(=S)S,20.2 ± 0.7
CN(O)S/C(S)=N/C(O)F>>CN(O)SC(=S)/N=C\F.O,29.2 ± 0.7
CN(O)S/C(S)=N/C(O)F>>CN(O)SC(=N)S.O=CF,44.6 ± 0.7
CN(O)S/C(S)=N/C(O)F>>C=NS/C(S)=N/C(O)F.O,57.5 ± 0.7